Isomers, calculated energies in eV (gas phase, no zero-point energy; best shapes found; from a machine-learned potential, ±0.016 eV)

CCC1=C(C)C(C)C=C1  0.00
CCC1(C)C=CC=C1C  0.03
CCC1=CC=CC1(C)C  0.04
CC[C@@]12C=CC[C@]1(C)C2  0.47
CC[C@@H]1C=C[C@H]2C[C@@]12C  0.57